Calculated relative energies of isomers, kJ/mol (gas phase, no zero-point energy; best shapes found; machine-learned potential, ±3 kJ/mol)

isomer,energy
C=C(C)NC(=S)NF,0
CC(C)=NC(=S)NF,12
C=C(C)N/C(S)=N\F,17
CC(C)=[NH+]/C([S-])=N/F,50
C=C(C)/N=C(/S)NF,61
C=C(C)[NH2+]/C([S-])=N/F,97
C=C(C)/N=C(\[S-])[NH2+]F,138

---

isomer,energy
O=C(O)CNC(=S)NF,0
O=C(O)CN/C(S)=N\F,27
OC1(O)CNC(=S)N1F,44
O=C(O)C/N=C(/S)NF,61
OC1(O)CN=C(NF)S1,85
O=C(O)C[NH2+]/C([S-])=N/F,98
O=C(O)C/N=C(\[S-])[NH2+]F,137

---

isomer,energy
COC(=O)/C=C\CF,0
C=CC(F)C(=O)OC,18
C=C[C@H]1O[C@]1(F)OC,136

---

isomer,energy
CCN(C)C1=NCCC1C,0
C=NC(=C(C)C)N(C)CC,127
C=NC(C(=C)C)N(C)CC,149

---

isomer,energy
S=C(NCCl)Nc1cccs1,0
S/C(=N/c1cccs1)NCCl,53
[S-]/C(=N\c1cccs1)[NH2+]CCl,109
[S-]C(=N\CCl)/[NH+]=C1\CC=CS1,136
[S-]/C(=N\CCl)[NH2+]c1cccs1,138

---

isomer,energy
CCNC1CCCO1,0
CCCO/C=N/CC,10
CC/N=C/CCCO,16

---

isomer,energy
C=C(C)NC(=S)NS(C)(=O)=O,0
C=C(C)NC(=S)N=S(C)(=O)O,70
C=C(C)[NH+](C)C(=S)NS(=O)[O-],72
C=C(C)[NH2+]C(=S)N=S(C)(=O)[O-],93
C=C(C)NC(=S)NS(=C)(=O)O,193

---

isomer,energy
CNCC(Cl)C=O,0
OCC1(Cl)CNC1,42
NCC1(Cl)COC1,50

---

isomer,energy
C/C=C1/N=C(NC)S1,0
CC=C=NC(=S)NC,8
CC#CNC(=S)NC,25
CC1[C]NC(=S)NC1,39
CC#C/N=C(/S)NC,91
CC#C/N=C(\[S-])[NH2+]C,131
CC=C=[NH+]/C([S-])=N/C,138

---

isomer,energy
N#CO/C(F)=N/C#CN,0
N#COC(F)N=C=C=N,36
N#CO/C(F)=N\[C]C=N,106